Easiest reactions found, calculated (gas phase, no zero-point energy; products apart; ±0.6 kcal/mol)

**C[C@@H]1CC[C@@]1(N)N=C=O**

| product | reaction energy (kcal/mol) | barrier (kcal/mol) | kind |
|---|---|---|---|
| CC1CCC1=N.N=C=O | +16.5 | 35.2 | loss of isocyanic acid |
| CC1CC=C1N.N#CO | +46.3 | 43.1 |  |
| CC1CCC(N)=NC1=O | -22.9 | 51.9 | [1,3] shift of a group |
| CC1CCC(=O)N=C1N | -21.6 | 52.9 | [1,3] shift of a group |
| C=CCC/C(N)=N/C=O | -0.7 | 65.0 |  |
| CCCCC(=N)N=C=O | -9.3 | 89.6 |  |